Calculated reactions (gas phase, electronic energies; reactants and products apart; closed-shell steps only; machine-learned potential)

CC[C:3]1=C([SH:4])C1.N=C1[C]SO[C:2]1=[O:1]>>CC[C@:3]1([C@@:2]2([OH:1])OS[C]C2=N)CC1=[S:4]
broken S4-H5; formed O1-H5, C2-C3
activation energy 71 ± 4 kJ/mol, ΔE -107 ± 4 kJ/mol

C[C@]1(N)CC[C@H](N)[S:1][C@:2]1(C)[NH2:3]>>C[C@](N)(CC[C@H](N)[SH:1])[C:2](C)=[NH:3]
broken S1-C2, N3-H4; formed S1-H4
activation energy 238 ± 3 kJ/mol, ΔE 66 ± 3 kJ/mol

C[C@]1(N)CC[C@H](N)S[C@:1]1([CH3:2])[NH2:3]>>C[C@]1(N)CC[C@H](N)S[C:1]1=[CH2:2].[NH3:3]
broken C1-N3, C2-H4; formed N3-H4
activation energy 339 ± 3 kJ/mol, ΔE 88 ± 3 kJ/mol

C[C@]1(N)CC[C@H](N)S[C@:1]1([CH3:2])[NH2:3]>>C[C@]1(N)CC[C@H](N)S[C:1]1=[NH:3].[CH4:2]
broken C1-C2, N3-H4; formed C2-H4
activation energy 384 ± 9 kJ/mol, ΔE 70 ± 3 kJ/mol

C[C@:1]1([NH2:2])CC[C@H](N)S[C@:3]1(C)N>>C[C:1](CC[C@H](N)S[C@H:3](C)N)=[NH:2]
broken C1-C3, N2-H4; formed C3-H4
activation energy 428 ± 3 kJ/mol, ΔE 80 ± 3 kJ/mol

C[C@]1(N)C[CH2:1][C@H:2]([NH2:3])S[C@]1(C)N>>C[C@](N)(C[CH3:1])[C@@](C)(N)S[CH:2]=[NH:3]
broken C1-C2, N3-H4; formed C1-H4
activation energy 477 ± 3 kJ/mol, ΔE 89 ± 3 kJ/mol

C#CO[CH2:3]N=[NH:4].C[C:1]#[C:2]C>>C#CO/[CH:3]=N\[NH:4]/[C:2](C)=[CH:1]/C
broken C3-H5; formed C1-H5, C2-N4
activation energy 147 ± 3 kJ/mol, ΔE -174 ± 3 kJ/mol